Calculated barriers (gas phase, no zero-point energy; closed-shell steps only)

Reactions of C=C(N)COC(C)O
→ C[C@@H]1OC[C@](C)(N)O1: barrier 42.1 ± 0.6 kcal/mol
→ C=C(N)CO.CC=O: barrier 46.5 ± 0.6 kcal/mol
→ C=C(C)N.CC(=O)O: barrier 50.2 ± 0.6 kcal/mol
→ C=COCC(=C)N.O: barrier 69.7 ± 0.6 kcal/mol
→ C[C@@]1(N)CO[C@@H](O)C1: barrier 82.2 ± 0.6 kcal/mol
→ C[C@]1(N)CO[C@@]1(C)O: barrier 85.0 ± 0.6 kcal/mol
→ C.C=C(N)COC=O: barrier 85.2 ± 0.6 kcal/mol

---

Reactions of C=C1NNC2=CC2S1
→ N=C1C[C@@H]2C(=N)[C@@H]2S1: barrier 22.9 ± 0.6 kcal/mol
→ C=C=NNC1=CC1S: barrier 69.2 ± 0.6 kcal/mol

---

Reactions of C/C(=C\NO)C[SiH3]
→ CC(O)(C=N)C[SiH3]: barrier 39.2 ± 0.5 kcal/mol
→ C=C(C=N)C[SiH3].O: barrier 40.2 ± 2.1 kcal/mol
→ C=C(C)C=N.O[SiH3]: barrier 42.5 ± 0.5 kcal/mol

---

Reactions of C=NC/C(C)=C(/C)S
→ CC1=C(C)SCNC1: barrier 26.2 ± 0.6 kcal/mol
→ C=C(C)C(C)=S.C=N: barrier 32.0 ± 0.6 kcal/mol
→ CC(=S)C1(C)CN1C: barrier 33.5 ± 0.6 kcal/mol
→ C=NCC(C)C(C)=S: barrier 49.1 ± 0.6 kcal/mol
→ C=C(S)C1(C)CN1C: barrier 61.9 ± 0.6 kcal/mol

---

Reactions of CC[SiH](F)COCl
→ C=O.CC[SiH](F)Cl: barrier 40.0 ± 2.1 kcal/mol
→ CC[SiH](F)C=O.Cl: barrier 63.1 ± 0.5 kcal/mol

---

Reactions of NCCc1cccc(C(N)=O)c1
→ N=C=O.NCCc1ccccc1: barrier 81.3 ± 0.9 kcal/mol

---

Reactions of C=C(OC)/C(=C/C)ON
→ COC1=C(ON)C(C)C1: barrier 43.3 ± 0.7 kcal/mol
→ C#C/C(=C/C)ON.CO: barrier 82.3 ± 0.6 kcal/mol

---

Reactions of CO/C(CN(C)N)=C(\C)N
→ C/N=C\C(OC)=C(\C)N.N: barrier 66.7 ± 0.7 kcal/mol